Addition: 6 computed examples (gas phase, electronic energies; relative to separate molecules; closed-shell steps only; ±0.8 kcal/mol)

(barrier, reaction energy; kcal/mol)
- C#CSCC=O.O=C1CSP1 → C#CSCC(O)OC1=PSC1: 23.0, -10.8
- BrCC1=NC1.N#CC1O[SiH2]1 → BrCC1(N=C=C2O[SiH2]2)CN1: 31.9, 1.2
- C=C/C=C(\C)S.C[Si]1(C)C=C1 → C=C=C[C@@](C)(S)[C@H]1C[Si]1(C)C: 44.2, -13.0
- CCS/C=C/Cl.OCCP → CCSC(CCl)OCCP: 52.7, -14.5
- C=C(N)C(=O)F.ClCC1[C@@H]2C[C@@H]12 → [NH3+]/C(C[C@H]1[C@H]2[C@H](CCl)[C@H]12)=C(/[O-])F: 66.2, 15.4
- N=C(N)C=C=O.O=C=NC(S)S → N=C(N)/C=C(/O)O[C]N=C(S)S: 78.1, 38.4